Calculated reactions, lowest barriers found (gas phase, no zero-point energy; products apart)

From CC(C)O[C@@]1(F)C(=O)[C@@H]1O

| product | reaction energy (kcal/mol) | barrier (kcal/mol) | kind |
|---|---|---|---|
| CC(C)O/C(F)=C(/O)C=O | -39.2 ± 0.7 | 2.9 ± 0.7 |  |
| CC(C)O/C(F)=C\O.[C-]#[O+] | -30.8 ± 0.7 | 25.2 ± 2.1 | retro-[2+1] cycloaddition |
| C[C@H]1C[C@@]2(O)[C@H](O)[C@@]2(F)O1 | -24.2 ± 0.7 | 68.4 ± 0.7 |  |

---

From CC(C)N(C)C1CO1

| product | reaction energy (kcal/mol) | barrier (kcal/mol) | kind |
|---|---|---|---|
| CC(C)N(C)CC=O | -17.0 ± 0.6 | 33.6 ± 0.6 |  |
| CC(=O)N(C)C(C)C | -43.3 ± 0.6 | 61.8 ± 2.1 |  |
| CC(C)N(C)/C=C\O | -13.7 ± 0.6 | 70.0 ± 0.6 |  |
| C=CC.CNC1CO1 | 19.6 ± 0.6 | 74.5 ± 0.6 | loss of propene |

---

From CCCC(=S)C(O)(CC)CS

| product | reaction energy (kcal/mol) | barrier (kcal/mol) | kind |
|---|---|---|---|
| CCC[C-]1[SH+]SCC1(O)CC | 35.4 ± 0.8 | 41.1 ± 0.8 |  |
| CCC[C@@H](S)[C@@](O)(C=S)CC | 7.3 ± 0.8 | 53.2 ± 0.8 |  |
| CCCC(=S)/C(=C/S)CC.O | 8.9 ± 0.8 | 70.0 ± 0.8 | loss of water |
| CCCC(=S)C(=O)CC.CS | 12.4 ± 0.8 | 88.6 ± 0.8 | loss of methanethiol |
| CC.CCCC(=S)C(=O)CS | 13.2 ± 0.8 | 88.8 ± 0.8 | loss of ethane |
| CCC(=O)CS.CCCC=S | 14.9 ± 0.8 | 88.8 ± 0.8 |  |